Isomers by computed energy, kcal/mol (gas phase, electronic energies; best shapes found; from a machine-learned potential)

isomer,energy
CC1[S+]=C=C(O)N1[O-],0.0
CC(N[O-])[S+]=C=C=O,21.0 ± 2.1
CC(N=O)SC#CO,22.1 ± 0.6
CC(N=O)[S+]=C=C[O-],34.5 ± 0.6

isomer,energy
C[SiH]1NC=CC=C1O,0.0
C[SiH]1NCC=CC1=O,6.4 ± 0.6
C=CC(=O)[SiH](C)N=C,28.4 ± 0.6
C[Si@@H]1N2CC=C[C@]21O,38.2 ± 0.6
C/[Si-]=[NH+]/C/C=C\C=O,38.5 ± 0.6
C[Si]1=[NH+]CCC=C1[O-],39.8 ± 0.6
O[C@@]12C=CCN[Si@@H]1C2,41.7 ± 0.6
C[SiH]1NCC=C=C1O,42.0 ± 0.6
C/[SiH]=N/C/C=C\C=O,50.4 ± 0.6